Isomers, calculated energies in kJ/mol (gas phase, electronic energies; best shapes found; ±3 kJ/mol)

| isomer | energy |
|---|---|
| C=CN1C(=N)SCCC1O | 0 |
| C=C/N=C(\N)SCCC=O | 27 |
| C/C=N\C(=N)SCCC=O | 29 |
| C/C=N/C(=N)SCCC=O | 30 |
| C=CNC(=N)SCCC=O | 33 |
| C=CC(O)N(C=C)C(N)=S | 36 |

| isomer | energy |
|---|---|
| C=C1SCOCC1(C)N | 0 |
| C[C@]1(N)COC[C@@]12CS2 | 2 |
| C[C@]12COCS[C@@]1(C)N2 | 55 |
| C=C(SCOC)C(C)=N | 68 |
| C=CSCOCC(=C)N | 82 |

| isomer | energy |
|---|---|
| C[C@H](C#CP)C[C@@H](O)NS | 0 |
| C[C@H](C#CP)C[C@H](S)NO | 110 |
| CC1CC2SC(P)[C-]1[NH+]2O | 159 |
| C[C@H](C#CP)C[C@H]([S-])[NH2+]O | 161 |
| C[C@H]1C[C@@H](NO)S[C@H]1C#[PH2] | 229 |

| isomer | energy |
|---|---|
| SC1=COCCC1Br | 0 |
| S=C1COCC(Br)C1 | 19 |
| S=C1COCCC1Br | 22 |
| S=C1COCC1CBr | 28 |
| C=C(S)C(Br)CC=O | 37 |
| C=CC(Br)C(=S)CO | 76 |

| isomer | energy |
|---|---|
| O=C(O)CC(=O)c1cccs1 | 0 |
| O=C1CC(=O)[C@H]2SC=C[C@@H]2O1 | 100 |
| O=C1C=C(O)OC12CC=CS2 | 113 |

| isomer | energy |
|---|---|
| C[C@]12CC[C@H](C1)C(=O)OC2=S | 0 |
| CC1(C(O)=S)CCC(=C=O)C1 | 92 |
| CC1(C(=S)OC=O)CC=CC1 | 94 |
| CC12CCC(=C(O)OC1=S)C2 | 205 |